Cl[SiH2]c1cccs1 with 10 partners: lowest calculated barriers found (gas phase, no zero-point energy; reactants and products apart; machine-learned potential, ±3 kJ/mol)

| partner | products | barrier (kJ/mol) | reaction energy (kJ/mol) |
|---|---|---|---|
| imidazole | Cl[SiH2]C1=C[C@H]2[C@@H](S1)[C@@H]1N=C[C@H]2N1 | 138 | +58 |
| borane | BC1([SiH2]Cl)CC=CS1 | 6 | -39 |
| cyclopentadiene | Cl[Si@H](c1cccs1)[C@H]1C=CCC1 | 104 | -123 |
| boron trifluoride | F[B-](F)=C1C=CC=[S+]1.F[SiH2]Cl | 96 | -25 |
| furan | Cl[SiH2][C@]12C=C[C@H](S1)[C@@H]1OC=C[C@@H]12 | 144 | +35 |
| aniline | N[C@@H]1C=C[C@@H]([Si@H](Cl)c2cccs2)C=C1 | 177 | +21 |
| 1,3-butadiene | C/C=C\C[SiH](Cl)c1cccs1 | 115 | -144 |
| hydrogen sulfide | SC1([SiH2]Cl)C=CCS1 | 181 | +11 |
| hydroxyborane | Cl[BH2-][OH+][SiH2]c1cccs1 | 66 | -7 |
| ethanol | CCO[SiH2]C1(Cl)CC=CS1 | 161 | +29 |